Computed activation energies (gas phase, no zero-point energy; relative to separate molecules; closed-shell steps only; machine-learned potential)

**O[C@H]1C=N[C@H]1O**

| product | barrier (kcal/mol) | kind |
|---|---|---|
| O/C=N\C=C\O | 36.7 ± 0.4 | ring opening |
| N=CC(O)C=O | 52.9 ± 0.4 |  |
| O[C@@H]1N[C@@H]2O[C@H]12 | 74.8 ± 0.5 |  |

**C=CB(N)CC**

| product | barrier (kcal/mol) | kind |
|---|---|---|
| C=C.C=CBN | 61.9 ± 0.4 | loss of ethylene |
| CCB1NC1C | 78.9 ± 0.5 |  |
| C#C.CCBN | 93.3 ± 0.4 | loss of acetylene |
| NB1CCCC1 | 97.0 ± 0.4 |  |

**C=C(O)N(O)C(=S)CC**

| product | barrier (kcal/mol) | kind |
|---|---|---|
| C=C=O.CC/C(S)=N\O | 21.6 ± 0.7 | loss of ketene |
| CCC(=S)/[N+]([O-])=C(/C)O | 27.1 ± 0.6 | [1,4] hydrogen shift |
| CCC(=S)N(O)C(C)=O | 54.1 ± 0.7 | [1,3] hydrogen shift |

**CN1NC[SiH2]1.COCSCO**

| product | barrier (kcal/mol) | kind |
|---|---|---|
| CO[SiH2]CNN(C)CSCO | 43.5 ± 0.8 |  |
| C[SiH2]OCSCO.[CH2-]/[NH+]=N/C | 71.5 ± 2.2 |  |

**C=C/C(O)=C\O.C=CC(=N)N**

| product | barrier (kcal/mol) | kind |
|---|---|---|
| N=C(N)[C@H]1CC=C(O)[C@@H](O)C1 | 19.1 ± 0.8 | [4+2] cycloaddition |
| C=C[C@]1(N)NCC=C(O)[C@H]1O | 24.8 ± 0.8 | [4+2] cycloaddition |
| C=CC(=N)NCC/C(O)=C\O | 60.1 ± 0.8 | addition |

**CC1(Cl)CCON1**

| product | barrier (kcal/mol) | kind |
|---|---|---|
| CC1=NOCC1.Cl | 20.4 ± 0.5 | loss of hydrogen chloride |
| C=CC(C)(Cl)NO | 83.8 ± 0.5 |  |

**SN1C=C1.[SiH3]CC1CC1**

| product | barrier (kcal/mol) | kind |
|---|---|---|
| [SiH3]C[C@H]1CC[C@@H]1/C=N/S | 18.1 ± 2.1 |  |

**COCP/C(Br)=C(/C)O**

| product | barrier (kcal/mol) | kind |
|---|---|---|
| COCPC(Br)C(C)=O | 57.3 ± 0.7 | [1,3] hydrogen shift |

**NC(=O)C(CO)CCC[SiH3]**

| product | barrier (kcal/mol) | kind |
|---|---|---|
| N=C(O)C(CO)CCC[SiH3] | 51.9 ± 0.7 | [1,3] hydrogen shift |
| N/C(O)=C(\CO)CCC[SiH3] | 67.7 ± 0.7 | [1,3] hydrogen shift |
| C=CC[SiH3].N/C(O)=C\CO | 70.4 ± 0.7 |  |
| N.O=C=C(CO)CCC[SiH3] | 80.9 ± 0.7 | loss of ammonia |
| N=C=O.OCCCCC[SiH3] | 91.0 ± 0.7 | loss of isocyanic acid |
| NC(=O)[C@H]1CC[C@@H]([SiH3])C1.O | 100.3 ± 2.1 | loss of water |

**C/C=C(/O)C(NC)NC**

| product | barrier (kcal/mol) | kind |
|---|---|---|
| CCC(=O)C(NC)NC | 59.9 ± 0.6 | [1,3] hydrogen shift |
| C/C=C/O.C/N=C/NC | 67.6 ± 0.6 |  |
| C/C=C/O.C/N=C\NC | 73.0 ± 0.6 |  |
| C/C=C(/OC)C(N)NC | 80.4 ± 0.6 |  |
| CC#CC(NC)NC.O | 85.2 ± 0.6 | loss of water |
| CC=C=O.CNCNC | 94.4 ± 0.6 |  |

**CC(N)(C(N)=S)C(O)O**

| product | barrier (kcal/mol) | kind |
|---|---|---|
| CC(N)(C(=N)S)C(O)O | 42.1 ± 0.6 | [1,3] hydrogen shift |
| CC(N)(C=O)C(N)=S.O | 46.6 ± 0.6 | loss of water |
| CC(=N)C(N)=S.O.[CH]O | 91.7 ± 0.6 |  |

**CB1NCC([BH2-]Br)=[O+]1**

| product | barrier (kcal/mol) | kind |
|---|---|---|
| CB1NCC(BBr)O1 | 1.1 ± 0.6 | [1,2] hydrogen shift |